Lowest calculated barriers found (gas phase, electronic energies; products apart; machine-learned potential, ±0.6 kcal/mol)

# COC(C)(C)C(C)(N)O

| product | barrier (kcal/mol) | reaction energy (kcal/mol) | kind |
|---|---|---|---|
| COC(C)(C)C(C)=O.N | 40.3 | 9.1 | loss of ammonia |
| COC(C)(C)C(C)=N.O | 56.7 | 13.2 | loss of water |
| C=C(N)C(C)(C)OC.O | 60.4 | 15.8 | loss of water |
| C.COC(C)(C)C(=N)O | 101.7 | 8.0 | loss of methane |